Addition: 6 computed examples (gas phase, no zero-point energy; relative to separate molecules; closed-shell steps only; from a machine-learned potential, ±3 kJ/mol)

barrier in kJ/mol
- C=C(S)C1CC1.N/C=C(\O)PCl → C[C@](S)(C1CC1)[C@](O)(C=N)PCl: 194
- C=C(C)C.NCC(N)=C=S → CC(C)(C)NC(=C=S)CN: 231
- BC(=C)/C=C/C.OC[C@]12C[C@H]1N2 → B[C@H](/C=C/C)COC[C@]12C[C@H]1N2: 190
- OC/C=C/CF.PCC(P)=S → OC[C@H](/C=C/F)S[C@H](P)CP: 106
- CC(=N)NC=O.O=C/C=C/CS → CC(=N)N(C=O)C(O)/C=C/CS: 196
- OC/C=C/CF.PCC(P)=S → OCC(CCF)S/C(P)=C\P: 117